Isomers by computed energy, eV (gas phase, no zero-point energy; best shapes found)

| isomer | energy |
|---|---|
| CC1=CC12SC(=O)C2=S | 0.00 |
| C=C1C2=C(S)C(=O)SC12 | 0.16 ± 0.03 |
| CC1=C2C(=S)C(=O)SC12 | 0.16 ± 0.03 |
| C=C1C(=C=S)C1SC=O | 0.58 ± 0.03 |

| isomer | energy |
|---|---|
| CC(=O)C1=C(C)CN=NC1 | 0.00 |
| C=C1CN=NC/C1=C(\C)O | 0.58 ± 0.03 |
| C=C1C[N-][NH+]=C/C1=C(\C)O | 0.84 ± 0.03 |
| C=CC(/C=N\N=C)=C(/C)O | 0.91 ± 0.03 |
| C=C=C1CN(N=C)C1(C)O | 2.02 ± 0.03 |

| isomer | energy |
|---|---|
| C=C(C(C)OC)C(C)(C)O | 0.00 |
| C/C=C(\COC)C(C)(C)O | 0.04 ± 0.02 |
| CO[C@@H](C)[C@@]1(C)OC1(C)C | 0.22 ± 0.02 |

| isomer | energy |
|---|---|
| C=NC(O)(O)C(N)CCC | 0.00 |
| CCCC(N)C(=O)N(C)O | 0.90 ± 0.03 |
| CCCC(N)/C(O)=[N+](\C)[O-] | 1.36 ± 0.03 |
| CCC[C@@H](N)[C@@]1(O)ON1C | 1.76 ± 0.03 |

| isomer | energy |
|---|---|
| CC1CCC(=O)C1 | 0.00 |
| CC1C=C(O)CC1 | 0.51 ± 0.01 |
| CC1CC=C(O)C1 | 0.51 ± 0.01 |
| CC(C)CC=C=O | 0.95 ± 0.01 |
| CCC(C)C=C=O | 0.96 ± 0.01 |
| C=C(C)CC(=C)O | 1.12 ± 0.01 |
| C=C(O)C/C=C/C | 1.18 ± 0.01 |
| C=CCCC(=C)O | 1.27 ± 0.01 |
| C[C@@H]1C[C@@]2(O)C[C@@H]12 | 1.90 ± 0.01 |

| isomer | energy |
|---|---|
| CC1CCBCN1C | 0.00 |
| CN(C)C1CBCC1 | 0.16 ± 0.02 |
| C[N+](C)=C1C[BH2-]CC1 | 0.86 ± 0.02 |
| C=BCC(C)N(C)C | 1.40 ± 0.02 |
| B=CCC(C)N(C)C | 2.01 ± 0.02 |

| isomer | energy |
|---|---|
| CC(Cl)C(N)=O | 0.00 |
| C/C(Cl)=C\NO | 2.89 ± 0.02 |
| C[C@@H](Cl)[C@H]1NO1 | 3.04 ± 0.02 |

| isomer | energy |
|---|---|
| N#CC(F)=C1CCCC1 | 0.00 |
| C=CCC(=C)C(F)C#N | 0.94 ± 0.03 |
| N=C=C(F)C1=CCCC1 | 1.23 ± 0.03 |

| isomer | energy |
|---|---|
| C=C(C)C=S | 0.00 |
| CC(C)=C=S | 0.20 ± 0.02 |
| CC#CSC | 0.79 ± 0.02 |
| CC1=C(C)S1 | 1.12 ± 0.02 |
| CC1=C(S)C1 | 1.44 ± 0.02 |

| isomer | energy |
|---|---|
| CC1=CC=C(CBr)C1 | 0.00 |
| CC1=CC(CBr)C=C1 | 0.11 ± 0.02 |
| CC1C=CC(CBr)=C1 | 0.14 ± 0.02 |
| CC1C=C/C(=C/Br)C1 | 0.15 ± 0.02 |
| C=C1C=CC(CBr)C1 | 0.18 ± 0.02 |
| CC1C=C/C(=C\Br)C1 | 0.19 ± 0.02 |